Calculated reactions, lowest barriers found (electronic energies, gas phase; relative to separate molecules)

{"reactant": "C=CC(=C)C.CN(C)/C=C/C(=O)O", "reactions_kj_mol": [{"product": "C=C(C)C(C)OC(=O)/C=C/N(C)C", "barrier": 160, "reaction_energy": -55, "error": 4, "type": "addition"}, {"product": "C=CC(=C)CC(CN(C)C)C(=O)O", "barrier": 175, "reaction_energy": -41, "error": 4, "type": "addition"}]}

{"reactant": "CN(C)/C=C/C(F)(F)F.CS", "reactions_kj_mol": [{"product": "CSC(CC(F)(F)F)N(C)C", "barrier": 122, "reaction_energy": -71, "error": 3, "type": "addition"}, {"product": "C[NH+](C)[CH-]C(CS)C(F)(F)F", "barrier": 310, "reaction_energy": 164, "error": 3, "type": "addition"}]}

{"reactant": "C=C(C)/C=C/N(C)C.CS", "reactions_kj_mol": [{"product": "C=C(C)CC(SC)N(C)C", "barrier": 122, "reaction_energy": -59, "error": 3, "type": "addition"}, {"product": "CSCC(C)/C=C/N(C)C", "barrier": 219, "reaction_energy": -69, "error": 3, "type": "addition"}, {"product": "CSC/C(C)=C/CN(C)C", "barrier": 231, "reaction_energy": -61, "error": 3, "type": "addition"}, {"product": "C/C(=C/CN(C)C)CCS", "barrier": 273, "reaction_energy": -60, "error": 9, "type": "addition"}]}

{"reactant": "CN(C)/C=C/CN.CS", "reactions_kj_mol": [{"product": "CSC(CN)CN(C)C", "barrier": 209, "reaction_energy": -77, "error": 3, "type": "addition"}, {"product": "CN(C)C(CS)CCN", "barrier": 274, "reaction_energy": -69, "error": 3, "type": "addition"}, {"product": "C[C@H](CN)[C@H](S)N(C)C", "barrier": 314, "reaction_energy": -95, "error": 3}]}

{"reactant": "C=C/C=C/N(C)C.CS", "reactions_kj_mol": [{"product": "C/C=C\\C(CS)N(C)C", "barrier": 206, "reaction_energy": -56, "error": 3, "type": "addition"}, {"product": "C=CCC(CS)N(C)C", "barrier": 293, "reaction_energy": -46, "error": 3, "type": "addition"}, {"product": "CN(C)/C=C/CCCS", "barrier": 381, "reaction_energy": -79, "error": 3, "type": "addition"}]}

{"reactant": "CS.CS/C=C/N(C)C", "reactions_kj_mol": [{"product": "CSCC(SC)N(C)C", "barrier": 108, "reaction_energy": -73, "error": 3, "type": "addition"}, {"product": "CSC(CN(C)C)SC", "barrier": 220, "reaction_energy": -74, "error": 3, "type": "addition"}, {"product": "CSCC(CS)N(C)C", "barrier": 277, "reaction_energy": -64, "error": 3, "type": "addition"}]}

{"reactant": "C=C/C=C/N(C)C.CO", "reactions_kj_mol": [{"product": "C/C=C\\C(OC)N(C)C", "barrier": 153, "reaction_energy": -48, "error": 3, "type": "addition"}, {"product": "C/C=C/C(OC)N(C)C", "barrier": 212, "reaction_energy": -53, "error": 3, "type": "addition"}, {"product": "C=CC(CN(C)C)OC", "barrier": 263, "reaction_energy": -26, "error": 3, "type": "addition"}, {"product": "CCC(O)/C=C/N(C)C", "barrier": 372, "reaction_energy": -106, "error": 3}]}

{"reactant": "CN(C)/C=C/C(F)F.CO", "reactions_kj_mol": [{"product": "COC(CC(F)F)N(C)C", "barrier": 160, "reaction_energy": -65, "error": 3, "type": "addition"}, {"product": "COC(CN(C)C)C(F)F", "barrier": 271, "reaction_energy": -36, "error": 3, "type": "addition"}, {"product": "C[NH+](C)[CH-]C(CO)C(F)F", "barrier": 333, "reaction_energy": 142, "error": 3, "type": "addition"}, {"product": "CN(C)CC(CO)C(F)F", "barrier": 416, "reaction_energy": -76, "error": 3, "type": "addition"}]}